Loss of acetaldehyde: 14 computed examples (gas phase, no zero-point energy; products apart; closed-shell steps only; machine-learned potential)

barrier, reaction energy in eV
CC#CC(C)O | C#CC.CC=O | 3.47 ± 0.01 | +0.64 ± 0.01
COc1ccc(C(C)O)cc1 | CC=O.COc1ccccc1 | 3.71 ± 0.02 | +0.65 ± 0.02
CC(O)C#N | CC=O.[C-]#[NH+] | 2.64 ± 0.02 | +1.37 ± 0.02
CC(O)c1cccs1 | CC=O.c1ccsc1 | 3.53 ± 0.02 | +0.62 ± 0.02
CC(=O)CC(C)O | CC(C)=O.CC=O | 3.93 ± 0.01 | +0.70 ± 0.01
CC(O)Cc1ccccc1 | C=C1C=CC=CC1.CC=O | 2.65 ± 0.02 | +2.05 ± 0.02
N#CCCO | CC=O.[C-]#[NH+] | 3.89 ± 0.02 | +1.43 ± 0.02
CC(O)CC(=O)O | C=C(O)O.CC=O | 2.00 ± 0.01 | +1.85 ± 0.01
C=CO/C(=C/C(=O)C#N)CC | CC=C=CC(=O)C#N.CC=O | 2.71 ± 0.03 | +0.91 ± 0.03
CC(O)CCc1ccccc1 | CC=O.CCc1ccccc1 | 3.91 ± 0.02 | +0.62 ± 0.02
Cc1ccc(C(C)O)cc1 | CC=O.Cc1ccccc1 | 3.78 ± 0.02 | +0.65 ± 0.02
CC(=O)CC(O)c1ccc(F)cc1 | C=C(O)c1ccc(F)cc1.CC=O | 3.31 ± 0.04 | +1.13 ± 0.04
CC(O)/C([SiH3])=C/N | CC=O.N/C=C/[SiH3] | 2.84 ± 0.02 | +0.58 ± 0.02
C#CCC(C)O | C=C=C.CC=O | 2.03 ± 0.01 | +0.68 ± 0.01